Addition, calculated barrier and reaction energy (electronic energies, gas phase; relative to separate molecules; closed-shell steps only)

(barrier, reaction energy; kJ/mol)
C=CO.COC#N>>C=COC(=N)OC  182 ± 2  -98 ± 2
N#Cc1ccco1.c1ccoc1>>N=C=C1OC=CC1c1ccco1  325 ± 4  +96 ± 4
C=C(C)C#N.CBC>>CB(C)C(C)(C)C#N  26 ± 2  -138 ± 2
BC.N#COc1ccccc1>>CBC1C=CCC(OC#N)=C1  180 ± 3  -6 ± 3
N.N#Cc1ccc(F)cc1>>N#C[C@H]1C=CC(F)=C[C@@H]1N  267 ± 3  +92 ± 3
C=C(C)C#N.CC(=O)O>>CC(=O)OCC(C)C#N  155 ± 3  -55 ± 3
C=C1C2=C1C2=O.C=CNC(=O)O>>C=C1C2=C([O-])C12C/C=[NH+]\C(=O)O  28 ± 4  -9 ± 9
COc1ccc(C#N)cc1.CS>>COC1=C[C@H](SC)[C@@H](C#N)C=C1  247 ± 4  +54 ± 4
C=CC(=C)OC.CC(C)C#N>>C=C[C@](C)(C[C@@H](C)C#N)OC  360 ± 9  -61 ± 3
N#Cc1ccc(F)cc1.O=CO>>N#C[C@@]1(C(=O)O)C=C[C@@H](F)C=C1  273 ± 4  +69 ± 4
C=CC=C.N#CC=O>>C=C=CCC(O)C#N  146 ± 2  -40 ± 2
C=COC.N#Cc1ccc(Cl)cc1>>CO/C=C\C1C=C(Cl)C=CC1=C=N  347 ± 4  +143 ± 4
CCC#N.c1c[nH]cn1>>CC=C=NC1CN=CN1  225 ± 3  +113 ± 3
C=CO.CC(=O)OC#N>>CC(O)(CC=O)OC#N  72 ± 3  -74 ± 3
CN.N#CCC(=O)O>>CNC(O)(O)CC#N  121 ± 2  -21 ± 2
N#CCN.c1ccoc1>>NC=C=NC1CC=CO1  222 ± 3  +95 ± 3
N#Cc1ccccc1.c1c[nH]cn1>>C(=Nc1ncc[nH]1)=C1C=CC=CC1  388 ± 4  +146 ± 4
N#COc1ccccc1.[SiH4]>>N#CO[C@@H]1C=C[C@@H]([SiH3])C=C1  209 ± 3  +7 ± 3
C=CCC#N.CBC>>CB(C)C(C)CC#N  18 ± 2  -144 ± 2
N#CC#N.c1c[nH]cn1>>N#CC(=N)n1ccnc1  227 ± 3  -53 ± 3
BO.N#Cc1ccccc1>>N#CC1(BO)C=CC=CC1  161 ± 3  +12 ± 3
C=COC.CC#CC#N>>CO/C=C/C(C)=C=C=N  250 ± 3  -16 ± 3
Br.C=CC#N>>CC=C=NBr  174 ± 9  +100 ± 2
CBC.N#CCCl>>CB(C)/N=C\CCl  39 ± 2  -169 ± 2
BO.N#Cc1ccc(N)cc1>>BOC(=N)c1ccc(N)cc1  209 ± 3  -14 ± 3